Calculated barriers (gas phase, electronic energies; relative to separate molecules; closed-shell steps only; from a machine-learned potential)

Reactions of C=CC[C@H](C)[C@@H](C)CN

| product | barrier (kcal/mol) | kind |
|---|---|---|
| C/C=C(\C)CN.C=CC | 59.1 ± 0.6 | loss of propene |
| C=CC.C=CC(C)CN | 63.8 ± 0.6 | loss of propene |
| C=CCC(C)C(=C)C.N | 74.1 ± 0.7 | loss of ammonia |
| CC(CN)C1CCCC1 | 107.5 ± 0.6 |  |

Reactions of O=C1CCC(=[OH+])O1

| product | barrier (kcal/mol) | kind |
|---|---|---|
| O=C(O)CCC#[O+] | 49.4 ± 0.3 |  |
| O=C1CCC(O)=[O+]1 | 86.8 ± 0.3 | [1,5] hydrogen shift |
| OC1=CCC(=[OH+])O1 | 89.5 ± 0.3 | [1,3] hydrogen shift |
| [O+]#CCC=C(O)O | 92.2 ± 0.3 |  |
| OC1=CCC(O)=[O+]1 | 105.2 ± 0.3 | [1,4] hydrogen shift |

Reactions of C[C@H](O)[C@H](N)S.O=NC1=C=[S+]N=C1[O-]

| product | barrier (kcal/mol) | kind |
|---|---|---|
| C[C@H](O)[C@H](N)[S-].O=C=N[S+]=C=CN=O | 34.2 ± 2.3 |  |

Reactions of C[C@]1(O)N[C@@H]1N=C=O

| product | barrier (kcal/mol) | kind |
|---|---|---|
| CC(=O)C(N)N=C=O | 48.3 ± 0.6 |  |

Reactions of C#CC(NC=S)C(=C)O

| product | barrier (kcal/mol) | kind |
|---|---|---|
| C=C(O)C=C=CSC=N | 35.2 ± 0.6 | [3,3] sigmatropic shift |
| C#CC(/N=C/S)C(=C)O | 40.1 ± 0.6 | [1,3] hydrogen shift |
| C#C[C@H]1N[C@H](S)CC1=O | 43.4 ± 0.6 |  |
| C=C=CNC=S.C=C=O | 50.8 ± 0.6 | loss of ketene |
| C=C(O)C1(NC=S)C=C1 | 63.5 ± 0.6 |  |
| C=C(O)C1C(=C)N1C=S | 74.3 ± 0.6 |  |

Reactions of N[C@H]1OC(=S)[C@H]2C(O)=C21

| product | barrier (kcal/mol) | kind |
|---|---|---|
| N/C=C1C=C/1O.O=C=S | 13.6 ± 0.6 | retro-[4+2] cycloaddition |
| N[C@H]1SC(=O)[C@H]2C(O)=C21 | 14.0 ± 0.6 | [1,3] shift of a group |

Reactions of CO[C@H](C)[C@]1(C)CO1

| product | barrier (kcal/mol) | kind |
|---|---|---|
| C=C(CO)C(C)OC | 60.7 ± 0.3 |  |
| CO[C@H](C)[C@@H](C)C=O | 60.8 ± 2.0 |  |
| C=CC1(C)CO1.CO | 71.0 ± 0.3 | loss of methanol |
| CO[C@]1(C)CO[C@H]1C | 71.4 ± 0.3 |  |

Reactions of C#COC(=C)F.S=C1NCCS1

| product | barrier (kcal/mol) | kind |
|---|---|---|
| C=C(F)OC(=C)SC1=NCCS1 | 21.7 ± 0.9 | addition |
| C#COC(C)(F)SC1=NCCS1 | 28.2 ± 0.8 | addition |
| C#COC(F)CSC1=NCCS1 | 37.1 ± 0.8 | addition |
| C#COC(C)(F)N1CCSC1=S | 48.7 ± 0.8 | addition |

Reactions of C[C@H]1C=CO[C@@H](O)C=C1

| product | barrier (kcal/mol) | kind |
|---|---|---|
| C[C@H]1[C@H](C=O)[C@@H]1/C=C/O | 24.6 ± 0.4 | [3,3] sigmatropic shift |
| CC(/C=C\C=O)CC=O | 33.3 ± 0.4 |  |
| CC(/C=C\O)/C=C\C=O | 44.4 ± 0.4 |  |
| C[C@@]12C=CO[C@@H](O)[C@@H]1C2 | 60.6 ± 0.4 |  |
| C[C@H]1C=CO[C@H]2O[C@H]2C1 | 72.0 ± 0.4 |  |
| CC1C=C=COC=C1.O | 81.1 ± 0.4 | loss of water |

Reactions of CC/C=N/CN.CC1CC=C1Br

| product | barrier (kcal/mol) | kind |
|---|---|---|
| CC[C@H](/N=C/N)[C@H]1C[C@H](C)[C@@H]1Br | 29.1 ± 0.8 | addition |
| CC[C@H](/N=C/N)[C@]1(Br)CC[C@H]1C | 29.6 ± 0.8 | addition |
| CCCN(CN)C1CC(C)=C1Br | 43.5 ± 0.8 | addition |

Reactions of CC[C@H]1O[C@H](O)C[C@@H]1O

| product | barrier (kcal/mol) | kind |
|---|---|---|
| CC[C@@H](O)[C@@H](O)CC=O | 42.3 ± 0.4 |  |
| C/C=C/C(O)CC(O)O | 66.5 ± 0.4 |  |
| CC[C@H]1OC=C[C@@H]1O.O | 70.4 ± 0.4 | loss of water |
| CC[C@@H]1C=C[C@@H](O)O1.O | 74.4 ± 0.4 | loss of water |
| CC[C@@H](OC=O)[C@H](C)O | 85.6 ± 0.4 |  |
| CC/C=C(\O)CC(O)O | 88.3 ± 0.4 |  |
| CCCOC(O)CC=O | 93.3 ± 0.4 |  |

Reactions of C[C@]1(C#N)C[C@@H]1Br

| product | barrier (kcal/mol) | kind |
|---|---|---|
| C/C(C#N)=C\CBr | 47.8 ± 2.1 |  |
| C=C(C#N)CCBr | 65.0 ± 2.1 |  |
| Br.CC1(C#N)C=C1 | 79.1 ± 2.1 | loss of hydrogen bromide |
| Br.CC1=C(C#N)C1 | 94.8 ± 2.1 | loss of hydrogen bromide |
| C[C@@]12C(=N)[C@H]1[C@@H]2Br | 104.5 ± 0.5 |  |